Easiest reactions found, calculated (gas phase, electronic energies; products apart; closed-shell steps only; from a machine-learned potential, ±0.017 eV)

From C=C(CC)C1CCC=C1C
* C#CCC.CC1=CCCC1, activation energy 4.90 eV, reaction energy +1.63 eV